Calculated reaction path (electronic energies, gas phase; ±0.6 kcal/mol)

O=C=C(CO)/N=C/CF → O=C1C(CO)=NC1CF (ring closure (ring of 4))

Start (Å)
O -0.864 -2.429 1.564
C -0.531 -1.747 0.687
C -0.122 -0.927 -0.274
C -0.124 -1.378 -1.693
O -1.301 -0.893 -2.329
N 0.255 0.398 0.007
C 0.233 0.876 1.188
C 0.619 2.299 1.407
F 1.610 2.362 2.378
H -0.080 -2.469 -1.742
H 0.769 -0.968 -2.169
H -1.174 -0.942 -3.278
H -0.063 0.307 2.075
H -0.227 2.883 1.772
H 0.999 2.727 0.483

Saddle point (Å), 27 kcal/mol above the start
O 0.038 -1.921 1.734
C -0.177 -1.131 0.897
C 0.121 -0.680 -0.425
C 0.063 -1.436 -1.702
O -1.112 -1.053 -2.400
N 0.378 0.606 -0.285
C -0.238 1.001 0.866
C 0.384 2.070 1.690
F 1.621 1.658 2.166
H 0.069 -2.508 -1.493
H 0.965 -1.175 -2.263
H -1.111 -1.493 -3.253
H -1.313 0.885 0.907
H -0.240 2.312 2.548
H 0.551 2.966 1.089

Product (Å), -5 kcal/mol from the start
O -1.077 -1.313 1.421
C -0.663 -0.444 0.721
C -0.061 -0.278 -0.652
C 0.269 -1.173 -1.791
O -0.941 -1.788 -2.199
N 0.120 0.998 -0.558
C -0.444 1.086 0.830
C 0.540 1.553 1.865
F 1.642 0.714 1.864
H 0.996 -1.914 -1.450
H 0.715 -0.575 -2.588
H -0.728 -2.540 -2.753
H -1.351 1.689 0.868
H 0.093 1.523 2.857
H 0.886 2.561 1.641

Changing bonds at start, saddle and product (Å; atoms numbered as listed): C2–C7 2.78, 2.13, 1.55